Easiest reactions found, calculated (electronic energies, gas phase; products apart)

product, reaction energy, barrier (kcal/mol)

# C=NC(C)(O)Br
C/C(O)=N\CBr	-11 ± 1	24 ± 1  ([1,3] shift of a group)
Br.C=NC(C)=O	6 ± 1	30 ± 1  (loss of hydrogen bromide)
C=N.CC(=O)Br	8 ± 1	40 ± 1
C=NC(=C)Br.O	24 ± 1	72 ± 1  (loss of water)

# CN=C=C(OC)OC(C)O
C/N=C/C(=O)OC.CC=O	-30 ± 1	19 ± 1  (loss of acetaldehyde)
C/N=C\C(=O)OC.CC=O	-28 ± 1	24 ± 1  (loss of acetaldehyde)
CC=O.CN=C=C(O)OC	14 ± 1	48 ± 1  (loss of acetaldehyde)
C=COC(=C=NC)OC.O	23 ± 1	74 ± 1  (loss of water)

# C=C/C(SN)=C(/C)OC
C=CC(=S)C(=C)OC.N	6 ± 1	44 ± 1  (loss of ammonia)
COC1(C)CC=C1SN	7 ± 1	49 ± 1  (ring closure (ring of 4))
C=CC(C)(SN)C(C)=O	-20 ± 1	55 ± 2  ([1,3] shift of a group)
C=CC(=S)C(C)(N)OC	-10 ± 1	55 ± 1  ([1,3] shift of a group)
C=C(OC)/C(=C\C)SN	-1 ± 1	60 ± 1  ([1,5] hydrogen shift)
C=C=C(C=C)SN.CO	31 ± 1	77 ± 1  (loss of methanol)